Calculated reactions, lowest barriers found (gas phase, electronic energies; products apart; closed-shell steps only)

Reactions of C#C[C@@]1(CO)CO[C@@]1(C)O
→ C=C=C(CO)COC(C)=O: barrier 34.1 ± 0.4 kcal/mol   energy change -23.7 ± 0.4 kcal/mol
→ C#CC(CO)(CO)C(C)=O: barrier 41.2 ± 0.4 kcal/mol   energy change -12.4 ± 0.4 kcal/mol
→ C#CC(=C)CO.CC(=O)O: barrier 48.5 ± 0.4 kcal/mol   energy change -10.0 ± 0.4 kcal/mol  (retro-[2+2] cycloaddition)
→ C=C=C1COC1(C)O.C=O: barrier 50.0 ± 0.4 kcal/mol   energy change +22.0 ± 0.4 kcal/mol  (loss of formaldehyde)
→ C#C/C(CO)=C(/C)O.C=O: barrier 51.7 ± 0.4 kcal/mol   energy change +13.1 ± 0.4 kcal/mol  (retro-[2+2] cycloaddition)


Reactions of C/C=C1/NCC[SiH2]1
→ CCC1=NCC[SiH2]1: barrier 64.4 ± 0.5 kcal/mol   energy change -4.3 ± 0.5 kcal/mol  ([1,3] hydrogen shift)
→ C/C=C1/[NH2+]C[CH-][SiH2]1: barrier 68.9 ± 0.5 kcal/mol   energy change +58.3 ± 0.5 kcal/mol  (hydrogen shift)
→ CC1C=[NH+]CC[SiH-]1: barrier 73.2 ± 2.1 kcal/mol   energy change +22.1 ± 0.5 kcal/mol
→ CC#CNCC[SiH3]: barrier 89.6 ± 0.5 kcal/mol   energy change +38.2 ± 0.5 kcal/mol


Reactions of C[C@@H]1C2=NO[C@H]1[C@@H](C)C2
→ C[C@H]1C[C@@]2(N=O)[C@@H]1[C@@H]2C: barrier 26.4 ± 0.8 kcal/mol   energy change -8.3 ± 0.6 kcal/mol  ([1,3] shift of a group)
→ CC=C=NCC(C)C=O: barrier 27.1 ± 0.7 kcal/mol   energy change -52.3 ± 0.6 kcal/mol
→ C[C@@H]1C2=C[C@H](C)[C@@H]1ON2: barrier 52.1 ± 0.6 kcal/mol   energy change +36.2 ± 2.1 kcal/mol  ([1,3] hydrogen shift)